Calculated reactions, lowest barriers found (gas phase, electronic energies; relative to separate molecules; machine-learned potential, ±4 kJ/mol)

Cc1nnc[nH]c1=O.O=NCC1CC1

| product | reaction energy (kJ/mol) | barrier (kJ/mol) | kind |
|---|---|---|---|
| CC1=NNC(O/N=C/C2CC2)NC1=O | -120 | 94 | addition |
| C[C@]1([C@H]2C[C@@H]2CN=O)N=NCNC1=O | -7 | 265 | addition |

CC(C)(S)CN.N#C[C@H]1O[C@H]1O

| product | reaction energy (kJ/mol) | barrier (kJ/mol) | kind |
|---|---|---|---|
| CC(C)(S)CNC(=N)[C@H]1O[C@H]1O | -90 | 176 | addition |